Isomers, calculated energies in kcal/mol (electronic energies, gas phase; best shapes found; from a machine-learned potential, ±0.6 kcal/mol)

isomer,energy
C[C@@H](N)[C@@H](C)C(=O)S,0.0
C[C@@H](N)C(=O)[C@@H](C)S,5.3
C/C(N)=C(\O)C(C)S,14.5

isomer,energy
Cc1c(N)cn(C)c1[SiH3],0.0
CC1=C(N)C(C)N=C1[SiH3],3.7
CC1=C([SiH3])NC(C)C1=N,4.2
CC1=NC([SiH3])=C(C)C1N,9.4
CC1=C([SiH3])N=CC1(C)N,12.2
CC1=C2[SiH2]N2[C@@H](C)[C@H]1N,33.0

isomer,energy
C1CC[C@H]2SCC[C@@H]2C1,0.0
C/C=C1/CCCCC1S,16.5
C=C[C@@H]1CCCC[C@H]1S,18.1
C=CC(C=S)CCCC,39.6
C=CCCCCCC=S,40.8

isomer,energy
C[C@@H]1O[Si@@H]1[C@H]1C[Si@@H](C)C1,0.0
CC(=O)[SiH2][C@H]1C[Si@@H](C)C1,3.6
C=C(O)[SiH2][C@H]1C[Si@@H](C)C1,10.2
C=[SiH]CC(C)[SiH2]C(C)=O,33.0

isomer,energy
C[C@@H]1C[C@H](C#N)S1,0.0
N=C1C[C@@H]2C[C@H]1S2,8.6
C=CCC(=N)C=S,18.0
NC12CC3C[C-]1[S+]32,59.1

isomer,energy
C=C([O-])c1cccs1,0.0
CC(=O)c1[c-]ccs1,16.4
[O-]C1=C2SC=CC2C1,26.5
O=C1C/C1=C/C=C\[S-],32.7
[O-]C1=C2C=CC(C1)S2,42.0